Calculated reactions, lowest barriers found (gas phase, electronic energies; products apart; closed-shell steps only; machine-learned potential)

reaction, barrier, reaction energy (kcal/mol)
C=C=C1C(=C)C(C=N)C=C1Cl -> C#N.C=C=C1C(=C)C=CC1Cl | 50 ± 1 | 9 ± 1
C=C=C1C(=C)C(C=N)C=C1Cl -> C=C1C2=C3CN[C@H]1[C@@H]3C=C2Cl | 92 ± 2 | 62 ± 1
C=C1OC=NCC1C -> [C-]#[N+]CC(C)C(=C)O | 66 ± 1 | 16 ± 1
C=C1OC=NCC1C -> C=C=CC.C=NC=O | 68 ± 1 | 48 ± 1
C=C1OC=NCC1C -> C=CC(=C)OCN=C | 80 ± 1 | 29 ± 1
C=C1OC=NCC1C -> C[C@H]1C=N[C@@H]2O[C@]12C | 80 ± 1 | 12 ± 1
C=C1OC=NCC1C -> C[C@H]1C=N[C@H]2O[C@@]12C | 81 ± 1 | 11 ± 1
C=C1OC=NCC1C -> C=C=C(C)CNC=O | 89 ± 1 | 11 ± 1
C=C1OC=NCC1C -> C=C=C(C)C/N=C\O | 89 ± 1 | 26 ± 1
CC1(NN)CCCO1 -> C/C(CCCO)=N/N | 57 ± 1 | 5 ± 1
CC1(NN)CCCO1 -> C/C(=C/CCO)NN | 75 ± 1 | 14 ± 1
CC1(NN)CCCO1 -> C=C1CCCO1.NN | 78 ± 1 | 25 ± 1
CC1(NN)CCCO1 -> CCCO/C(C)=N/N | 92 ± 1 | 3 ± 1
CC1(NN)CCCO1 -> C.N/N=C1/CCCO1 | 97 ± 1 | 7 ± 1